Calculated reactions, lowest barriers found (gas phase, no zero-point energy; relative to separate molecules; products apart, ions in contact; closed-shell steps only; from a machine-learned potential)

Reactant: CC(=O)OC[C@H](O)[C@@H](O)C(N)=O
Product: CC(=O)OC[C@H](O)[C@H]1O[C@]1(N)O
Barrier: 1.94 ± 0.04 eV
Reaction energy: +1.58 ± 0.04 eV

Reactant: CC(=O)OC[C@H](O)[C@@H](O)C(N)=O
Product: CC(=O)OCC=O.N/C(O)=C/O
Barrier: 2.34 ± 0.04 eV
Reaction energy: +2.08 ± 0.04 eV

Reactant: CC(=O)OC[C@H](O)[C@@H](O)C(N)=O
Product: CC(=O)OC[C@H](O)[C@@H](O)C(=N)O
Barrier: 2.37 ± 0.04 eV
Reaction energy: +0.66 ± 0.04 eV

Reactant: CC(=O)OC[C@H](O)[C@@H](O)C(N)=O
Product: CC(=O)OC[C@@H]1O[C@](N)(O)[C@@H]1O
Barrier: 2.45 ± 0.04 eV
Reaction energy: +1.19 ± 0.04 eV

Reactant: CC(=O)OC[C@H](O)[C@@H](O)C(N)=O
Product: C=C(O)C(O)C(N)=O.CC(=O)O
Barrier: 2.64 ± 0.04 eV
Reaction energy: +0.50 ± 0.04 eV

Reactant: CC(=O)OC[C@H](O)[C@@H](O)C(N)=O
Product: CC(=O)OCC(O)C=O.N.[C-]#[O+]
Barrier: 2.70 ± 0.04 eV
Reaction energy: +1.51 ± 0.04 eV

Reactant: CC(=O)OC[C@H](O)[C@@H](O)C(N)=O
Product: CC(=O)OC/C=C(/O)C(N)=O.O
Barrier: 3.18 ± 0.04 eV
Reaction energy: +0.72 ± 0.04 eV

Reactant: CC(=O)OC[C@H](O)[C@@H](O)C(N)=O
Product: C=C=O.NC(=O)[C@H](O)[C@@H](O)CO
Barrier: 3.47 ± 0.04 eV
Reaction energy: +1.76 ± 0.04 eV


Reactant: C=C1C(O)N1O.CC1=NC(Cl)C1
Product: C[C@@]1([C@@]2(C)CC(Cl)=N2)[C@@H](O)N1O
Barrier: 1.63 ± 0.04 eV
Reaction energy: -1.64 ± 0.04 eV


Reactant: C[C@H](O)[C@H](O)C(N)=O
Product: CC=O.N/C(O)=C\O
Barrier: 2.04 ± 0.02 eV
Reaction energy: +1.98 ± 0.02 eV

Reactant: C[C@H](O)[C@H](O)C(N)=O
Product: C[C@H](O)[C@H](O)C(=N)O
Barrier: 2.16 ± 0.02 eV
Reaction energy: +0.62 ± 0.02 eV

Reactant: C[C@H](O)[C@H](O)C(N)=O
Product: C[C@@H]1O[C@@](N)(O)[C@H]1O
Barrier: 2.29 ± 0.02 eV
Reaction energy: +1.12 ± 0.02 eV

Reactant: C[C@H](O)[C@H](O)C(N)=O
Product: CC(O)C=O.N.[C-]#[O+]
Barrier: 2.63 ± 0.02 eV
Reaction energy: +1.41 ± 0.02 eV

Reactant: C[C@H](O)[C@H](O)C(N)=O
Product: C/C=C(\O)C(N)=O.O
Barrier: 3.08 ± 0.02 eV
Reaction energy: +0.41 ± 0.02 eV

Reactant: C[C@H](O)[C@H](O)C(N)=O
Product: C/C(O)=C/C(N)=O.O
Barrier: 3.45 ± 0.02 eV
Reaction energy: -0.02 ± 0.02 eV

Reactant: C[C@H](O)[C@H](O)C(N)=O
Product: C.NC(=O)C(O)C=O
Barrier: 3.73 ± 0.03 eV
Reaction energy: +0.58 ± 0.02 eV


Reactant: C=C(C)C[C@H](O)[C@H](O)CF
Product: C=C(C)C.O=CC(O)CF
Barrier: 1.80 ± 0.03 eV
Reaction energy: +0.67 ± 0.03 eV

Reactant: C=C(C)C[C@H](O)[C@H](O)CF
Product: CC1(C)C[C@H](O)[C@@H](CF)O1
Barrier: 2.25 ± 0.03 eV
Reaction energy: -0.50 ± 0.03 eV

Reactant: C=C(C)C[C@H](O)[C@H](O)CF
Product: C=C(C)CC(O)C(=C)O.F
Barrier: 2.94 ± 0.03 eV
Reaction energy: +0.39 ± 0.03 eV

Reactant: C=C(C)C[C@H](O)[C@H](O)CF
Product: C=C(C)/C=C/C(O)CF.O
Barrier: 2.94 ± 0.03 eV
Reaction energy: +0.50 ± 0.03 eV

Reactant: C=C(C)C[C@H](O)[C@H](O)CF
Product: C=C(C)C/C(O)=C/CF.O
Barrier: 3.40 ± 0.03 eV
Reaction energy: +0.38 ± 0.03 eV

Reactant: C=C(C)C[C@H](O)[C@H](O)CF
Product: C=C(C)CC(O)/C=C/F.O
Barrier: 3.40 ± 0.03 eV
Reaction energy: +0.70 ± 0.03 eV


Reactant: CCC[C@H](O)[C@@H](O)S
Product: CCCC(O)C=S.O
Barrier: 1.83 ± 0.02 eV
Reaction energy: +0.56 ± 0.02 eV

Reactant: CCC[C@H](O)[C@@H](O)S
Product: CCCC(O)C=O.S
Barrier: 2.43 ± 0.03 eV
Reaction energy: +0.59 ± 0.02 eV

Reactant: CCC[C@H](O)[C@@H](O)S
Product: CC/C=C\C(O)S.O
Barrier: 3.33 ± 0.02 eV
Reaction energy: +0.79 ± 0.02 eV

Reactant: CCC[C@H](O)[C@@H](O)S
Product: CCCCO.O=CS
Barrier: 4.00 ± 0.02 eV
Reaction energy: +0.63 ± 0.02 eV

Reactant: CCC[C@H](O)[C@@H](O)S
Product: CCC.O=CC(O)S
Barrier: 4.28 ± 0.02 eV
Reaction energy: +0.70 ± 0.02 eV


Reactant: CC[C@]1(N)NC[C@]1(C)[SiH3]
Product: C=C(C)[SiH3].CCC(=N)N
Barrier: 2.13 ± 0.03 eV
Reaction energy: +0.03 ± 0.03 eV

Reactant: CC[C@]1(N)NC[C@]1(C)[SiH3]
Product: C=N.CC/C(N)=C(/C)[SiH3]
Barrier: 2.44 ± 0.03 eV
Reaction energy: +0.51 ± 0.03 eV


Reactant: CCCC(=O)CNC
Product: C=C.C=C(O)CNC
Barrier: 2.76 ± 0.03 eV
Reaction energy: +1.65 ± 0.02 eV

Reactant: CCCC(=O)CNC
Product: C=C(O)CCC.C=N
Barrier: 2.83 ± 0.03 eV
Reaction energy: +1.12 ± 0.02 eV


Reactant: CCCC1=NP(C)NO1
Product: CCCC(=O)N=P(C)=N
Barrier: 0.73 ± 0.03 eV
Reaction energy: -1.07 ± 0.03 eV

Reactant: CCCC1=NP(C)NO1
Product: C=C.C=C1NP(C)NO1
Barrier: 3.11 ± 0.03 eV
Reaction energy: +1.79 ± 0.03 eV

Reactant: CCCC1=NP(C)NO1
Product: C.CCCc1npno1
Barrier: 3.37 ± 0.03 eV
Reaction energy: +0.18 ± 0.03 eV

Reactant: CCCC1=NP(C)NO1
Product: CC/C=C1\NP(C)NO1
Barrier: 3.53 ± 0.03 eV
Reaction energy: +0.68 ± 0.03 eV

Reactant: CCCC1=NP(C)NO1
Product: C.CC/C=C1\N=PNO1
Barrier: 3.84 ± 0.03 eV
Reaction energy: +1.37 ± 0.03 eV


Reactant: O=C([O-])CC(=O)C1CO1
Product: C=C([O-])C1CO1.O=C=O
Barrier: 0.77 ± 0.02 eV
Reaction energy: +0.58 ± 0.02 eV

Reactant: O=C([O-])CC(=O)C1CO1
Product: O=C1CC(=O)C([O-])CO1
Barrier: 0.97 ± 0.02 eV
Reaction energy: +0.06 ± 0.02 eV

Reactant: O=C([O-])CC(=O)C1CO1
Product: O=C1CC(=O)C(C[O-])O1
Barrier: 0.97 ± 0.02 eV
Reaction energy: +0.09 ± 0.02 eV

Reactant: O=C([O-])CC(=O)C1CO1
Product: C=C([O-])OC(=O)C1CO1
Barrier: 1.56 ± 0.02 eV
Reaction energy: +0.84 ± 0.02 eV

Reactant: O=C([O-])CC(=O)C1CO1
Product: O=C(/C=C(\[O-])O)C1CO1
Barrier: 1.87 ± 0.02 eV
Reaction energy: +0.11 ± 0.02 eV

Reactant: O=C([O-])CC(=O)C1CO1
Product: O=C1CC([O-])=COCO1
Barrier: 2.25 ± 0.02 eV
Reaction energy: +0.52 ± 0.02 eV


Reactant: C=C(S)ONC.CC[Si](C)(N)Br
Product: CNO[C@H](S)C[C@H](C)[Si@](C)(N)Br
Barrier: 3.86 ± 0.04 eV
Reaction energy: -0.98 ± 0.04 eV


Reactant: CC1=C(Cl)C1S.FC1CN=NS1
Product: C[C@H]1[C@@H](S)[C@]1(Cl)N1N=C[C@@H](F)S1
Barrier: 1.49 ± 0.04 eV
Reaction energy: -1.58 ± 0.04 eV

Reactant: CC1=C(Cl)C1S.FC1CN=NS1
Product: CC1=C(Cl)[C@H]1S/N=N\C[C@H](F)S
Barrier: 1.53 ± 0.04 eV
Reaction energy: 0.00 ± 0.04 eV

Reactant: CC1=C(Cl)C1S.FC1CN=NS1
Product: C[C@H]1[C@H](S)[C@]1(Cl)N1N=C[C@H](F)S1
Barrier: 1.59 ± 0.04 eV
Reaction energy: -1.65 ± 0.04 eV


Reactant: C=C=C(/N=C(/C)F)OCBr
Product: C=C1C(OCBr)=NC1(C)F
Barrier: 1.61 ± 0.03 eV
Reaction energy: -0.64 ± 0.03 eV

Reactant: C=C=C(/N=C(/C)F)OCBr
Product: CC#C/N=C(/C)F.O=CBr
Barrier: 1.99 ± 0.03 eV
Reaction energy: +0.10 ± 0.03 eV

Reactant: C=C=C(/N=C(/C)F)OCBr
Product: C=C/C(=N\C(=C)F)OCBr
Barrier: 2.39 ± 0.03 eV
Reaction energy: -0.68 ± 0.03 eV

Reactant: C=C=C(/N=C(/C)F)OCBr
Product: C=C=C=NC(C)F.O=CBr
Barrier: 2.42 ± 0.03 eV
Reaction energy: +0.66 ± 0.03 eV

Reactant: C=C=C(/N=C(/C)F)OCBr
Product: C=C=NC(=C=C)OCBr.F
Barrier: 2.80 ± 0.03 eV
Reaction energy: +1.34 ± 0.03 eV

Reactant: C=C=C(/N=C(/C)F)OCBr
Product: C=C(CBr)C(=O)/N=C(/C)F
Barrier: 2.82 ± 0.03 eV
Reaction energy: -1.92 ± 0.03 eV